Isomers, calculated energies in kJ/mol (gas phase, no zero-point energy; best shapes found)

C[N+]1([B-](O)(P)OC=S)C=CC1  0
C[B-](P)(OC=S)[N+]1(O)C=CC1  248 ± 3
C[B-]1(P)OC(S)O[N+]12C=CC2  257 ± 3

---

O=C1C=CC([O-])(F)C=C1OC(F)(F)F  0
O=C1C=CC([O-])=C(OC(F)(F)F)C1F  3 ± 4
O=C1C=C(OC(F)(F)F)C([O-])=CC1F  13 ± 4

---

OC1CCC(F)=C1Br  0
CC/C(C=O)=C(\F)Br  31 ± 2
O=CCC/C=C(\F)Br  46 ± 2
OC1CC/C1=C(\F)Br  106 ± 2
F[C@H](Br)[C@@]12CC[C@@H]1O2  146 ± 2
O[C@H]1[C@@H]2C[C@]12[C@@H](F)Br  171 ± 2

---

O=C(F)C1CCCCC1  0
C=C(CCCC)C(=O)F  82 ± 3
OC(F)=C1CCCCC1  99 ± 3
O[C@]1(F)[C@H]2CCCC[C@H]21  147 ± 3

---

CNC1=C(C#N)CN1  0
C=NC1=C(C=N)CN1  83 ± 2
C/N=C1/NCC1=C=N  87 ± 2

---

CC[SiH](C)C(C)=C=O  0
CC[SiH2]CC(C)=C=O  83 ± 2
CC[Si@H]1C[C@@]1(C)C=O  87 ± 2

---

N#CC(=O)CCl  0
O=C=C/N=C/Cl  74 ± 2
C=[N+]=C=C([O-])Cl  139 ± 2
O=C=C=NCCl  175 ± 2

---

CC1(CN)CS1  0
C/C(=C/N)CS  1 ± 2
C/C(=C\N)CS  1 ± 2
CCC(=S)CN  2 ± 2
C/C(=C/S)CN  20 ± 2
C=C(CN)CS  26 ± 2
CC1([S-])C[NH2+]C1  149 ± 2

---

O=C1C=CCC1(O)F  0
C=CCC(=O)C(=O)F  44 ± 2
O=C1C[C@H]2C[C@]1(F)O2  124 ± 2

---

O=C1CNC(=O)O1  0
O=C=NCC(=O)O  33 ± 2
O=C1CN=C(O)O1  59 ± 2
O=c1[nH]cc(O)o1  90 ± 2
O=C1N=CC(O)O1  107 ± 2
O=C=NC=C(O)O  138 ± 2